Calculated barriers (electronic energies, gas phase; closed-shell steps only)

CC(=O)OCCCCF

| product | barrier (kcal/mol) | kind |
|---|---|---|
| C=CCCF.CC(=O)O | 54 ± 1 | loss of acetic acid |
| C=CCCOC(C)=O.F | 63 ± 1 | loss of hydrogen fluoride |
| C=C=O.OCCCCF | 77 ± 1 | loss of ketene |
| C1CCOC1.CC(=O)F | 79 ± 1 |  |
| CC(=O)C(F)CCCO | 88 ± 1 |  |

Nc1ccc(CCC[SiH3])cc1

| product | barrier (kcal/mol) | kind |
|---|---|---|
| NC1=CCC2=CC1[SiH2]CCC2 | 57 ± 1 |  |
| N=C1C=CC(CCC[SiH3])=CC1 | 82 ± 1 | [1,3] hydrogen shift |

COOCCCN

| product | barrier (kcal/mol) | kind |
|---|---|---|
| CO.NCCC=O | 41 ± 2 | loss of methanol |
| C=CCOOC.N | 67 ± 1 | loss of ammonia |